Calculated reactions and barriers (gas phase, electronic energies; products apart; ±0.7 kcal/mol)

COC[Si](C)(N)[C:1](C[SH:3])=[O:2] → COC[Si@](C)(N)[C@:1]1([OH:2])C[S:3]1 (rearrangement): broken S3–H4; formed C1–S3, O2–H4; activation energy 36 kcal/mol, ΔE = 1 kcal/mol

COC[Si:1](C)(N)[C:2](=O)[CH2:3]S → COC[Si:1](C)(N)[CH2:3]S.[O+]#[C-:2] (loss of carbon monoxide): broken Si1–C2, C2–C3; formed Si1–C3; activation energy 47 kcal/mol, ΔE = -2 kcal/mol

COC[Si](C)(N)[C:1](=O)[CH2:2][SH:3] → COC[Si](C)(N)[CH:1]=O.[CH2:2]=[S:3] (fragmentation): broken C1–C2, S3–H4; formed C1–H4; activation energy 52 kcal/mol, ΔE = 35 kcal/mol

COC[Si](C)([NH2:1])[C:2](CS)=[O:3] → COC[Si@]1(C)[NH:1][C@@:2]1(CS)[OH:3] (rearrangement): broken N1–H4; formed N1–C2, O3–H4; activation energy 60 kcal/mol, ΔE = 33 kcal/mol

COC[Si](C)(N)C(=[O:1])[CH2:2]S → COC[Si](C)(N)/C([OH:1])=[CH:2]\S ([1,3] hydrogen shift): broken C2–H3; formed O1–H3; activation energy 62 kcal/mol, ΔE = 3 kcal/mol

COC[Si:1](C)([NH2:2])[C:3](=O)CS → COC[Si:1](C)=[NH:2].O=[CH:3]CS (fragmentation): broken Si1–C3, N2–H4; formed C3–H4; activation energy 86 kcal/mol, ΔE = 50 kcal/mol